Calculated reactions, lowest barriers found (gas phase, no zero-point energy; products apart; closed-shell steps only; machine-learned potential)

Start: CC(=O)C(O)(P)C#N
→ C[C@@]1(O)P[C@]1(O)C#N: activation energy 195 ± 2 kJ/mol, energy change 55 ± 2 kJ/mol
→ CC(=O)C(=P)C#N.O: activation energy 202 ± 2 kJ/mol, energy change 31 ± 2 kJ/mol
→ C[C@@]1(O)P[C@@]1(O)C#N: activation energy 210 ± 2 kJ/mol, energy change 46 ± 2 kJ/mol
→ C[C@@]1(O)O[C@@]1(P)C#N: activation energy 211 ± 2 kJ/mol, energy change 67 ± 2 kJ/mol
→ C=C=O.N=C=C(O)P: activation energy 311 ± 2 kJ/mol, energy change 234 ± 2 kJ/mol
→ C=C(O)C(O)(P)C#N: activation energy 324 ± 2 kJ/mol, energy change 60 ± 2 kJ/mol
→ CC(=O)C(=O)P.[C-]#[NH+]: activation energy 347 ± 2 kJ/mol, energy change 129 ± 2 kJ/mol

* * *

Start: C#C[C@@H](C)[C@H]1C[C@@H](O)[SiH2]1
→ C#C[C@@H](C)[C@H]([SiH2-])CC=[OH+]: activation energy 256 ± 9 kJ/mol, energy change 242 ± 9 kJ/mol
→ C[C@@H]1C=CO[C@@H]2C[C@H]1[SiH2]2: activation energy 325 ± 9 kJ/mol, energy change -101 ± 3 kJ/mol
→ C#C[C@@H](C)[C@@H](C)[SiH2]C=O: activation energy 343 ± 3 kJ/mol, energy change -24 ± 3 kJ/mol

* * *

Start: COCC(C)CCON
→ C=O.CC(C)CCON: activation energy 372 ± 9 kJ/mol, energy change 35 ± 3 kJ/mol
→ C=CCOC.CCON: activation energy 400 ± 9 kJ/mol, energy change 103 ± 3 kJ/mol